Addition, calculated (electronic energies, gas phase; relative to separate molecules)

(reaction energy; kcal/mol)
C=COC=C.CC12C=C1N2 → C=COCC[C@@H]1C2=N[C@@]21C: -30 ± 1
CC/N=C(/N)S.CP1=CC=1[SiH3] → C/C=N/[C@@](N)(S)[C@H]1[C@H]([SiH3])P1C: -29 ± 1
C=CC/N=N\C.CNC1N=N1 → C=C/C=N/N(C)N1NC1NC: -14 ± 1
CC(C=O)C=O.CC1=CCP1O → C[C@@H](C=O)[C@@H](O)[C@@]1(C)C=CP1O: -14 ± 1
C=CCC(N)O.NS[SiH2]O → C[C@@H](C[C@@H](N)O)O[SiH2]SN: -16 ± 1
C/C(F)=C/N.C=C(C)PCC → CCPC(C)(C)C(C)(F)C=N: -24 ± 1
O=C1CNC1Cl.O=c1cc(O)oo1 → O=C1OOC(=O)C1[C@@]1(O)CN[C@H]1Cl: -27 ± 1
C=C(F)N=O.NC#CC#CF → [NH2+]=C=C=C=C(F)C/C(F)=N/[O-]: -15 ± 2
C/N=C/C#CN.OC1C=C1CF → C/N=C/C(=C=N)[C@@H]1[C@H](O)[C@H]1CF: -65 ± 1
NC#CON.O=c1occoc1=O → N=C=C(ON)C1(O)OC=COC1=O: -27 ± 1